Calculated reactions, lowest barriers found (electronic energies, gas phase; reactants and products apart; closed-shell steps only; machine-learned potential, ±0.6 kcal/mol)

# C=CC(=C)OC.C=CCCS(=O)(=O)Cl

| product | barrier (kcal/mol) | reaction energy (kcal/mol) | kind |
|---|---|---|---|
| COC1=CCC(CCS(=O)(=O)Cl)CC1 | 27.2 | -44.8 | [4+2] cycloaddition |
| C=C=C(CS(=O)(O)(Cl)CCC=C)OC | 74.4 | 64.1 | addition |

# C[Si](C)(C)CS(=O)(=O)Cl.F

| product | barrier (kcal/mol) | reaction energy (kcal/mol) | kind |
|---|---|---|---|
| C.C[Si](C)(F)CS(=O)(=O)Cl | 41.6 | -35.7 |  |
| C[Si](C)(C)CS(=O)(O)(F)Cl | 45.0 | 41.7 | addition |

# CC(=O)N(C)CC(C)C

| product | barrier (kcal/mol) | reaction energy (kcal/mol) | kind |
|---|---|---|---|
| C=C(O)N(C)CC(C)C | 63.9 | 24.5 | [1,3] hydrogen shift |
| C/N=C(/C)O.C=C(C)C | 71.2 | 30.7 |  |
| C=C([O-])[NH+](C)CC(C)C | 73.0 | 37.8 | [1,3] hydrogen shift |
| CC(C)CN1CC1(C)O | 80.8 | 32.9 |  |
| C[C@H]1CN(C)[C@](C)(O)C1 | 83.2 | 9.2 |  |